Calculated reactions, lowest barriers found (gas phase, electronic energies; reactants and products apart; closed-shell steps only; ±3 kJ/mol)

From C/C=N/C1(C)CCN1

| product | barrier (kJ/mol) | reaction energy (kJ/mol) | kind |
|---|---|---|---|
| C=C/N=C(\C)CCN | 285 | -12 |  |
| C=CNC1(C)CCN1 | 298 | 25 | [1,3] hydrogen shift |


From C=COC.COCC#N

| product | barrier (kJ/mol) | reaction energy (kJ/mol) | kind |
|---|---|---|---|
| COC=C=NC(C)OC | 174 | 27 | addition |
| COC=C=NCCOC | 224 | 61 | addition |
| C=COC.COC=C=N | 324 | 121 | hydrogen shift, carried by another molecule |
| CCC(OC)OCC#N | 348 | -130 |  |


From CC(=N)C=C=C=CO

| product | barrier (kJ/mol) | reaction energy (kJ/mol) | kind |
|---|---|---|---|
| C#C/C=C/O.CC#N | 166 | 5 |  |
| CC(=N)C=C=CC=O | 202 | -68 | [1,3] hydrogen shift |
| CC1=CC#CC(O)N1 | 240 | 74 | ring closure (ring of 6) |
| C=C(N)C=C=C=CO | 293 | 14 | [1,3] hydrogen shift |


From C[C@@H]1[C@@H](Cl)C=CC1(C)C

| product | barrier (kJ/mol) | reaction energy (kJ/mol) | kind |
|---|---|---|---|
| CC1=CC=CC1(C)C.Cl | 190 | 58 | loss of hydrogen chloride |
| C.CC1=CC=C(Cl)C1C | 318 | 68 | loss of methane |